[1,3] shift of a group, calculated barrier and reaction energy (electronic energies, gas phase; closed-shell steps only; from a machine-learned potential)

(barrier, reaction energy; eV)
C/C(OCN)=C(/C)C(=N)O>>CC(=O)C(C)(CN)C(=N)O  2.17 ± 0.03  -0.72 ± 0.03
COC(N)OC(Br)=C=C(C)C>>COC(N)C(C(=O)Br)=C(C)C  1.17 ± 0.04  -1.45 ± 0.03
C=C(OCN)C(C)Br>>CC(Br)C(=O)CCN  2.27 ± 0.02  -0.63 ± 0.02
CC1OCNC=C1CCl>>C=C1[C@@H](Cl)NCO[C@@H]1C  1.19 ± 0.03  +0.04 ± 0.03
NC1CCC=C1O>>N/C=C(/O)C1CC1  3.74 ± 0.09  +1.16 ± 0.02